Easiest reactions found, calculated (gas phase, electronic energies; relative to separate molecules; machine-learned potential)

reaction, barrier, reaction energy (eV)
CC1(O)C=N1.CCC1(C)BN1>>CCC1(C)N[BH-]1C=[N+]=C(C)O  0.83 ± 0.03  -1.68 ± 0.03
CC1(O)C=N1.CCC1(C)BN1>>CC[C@]1(C)BN1[C@@](C)(O)C=N  1.46 ± 0.09  -1.84 ± 0.03